Isomers, calculated energies in kcal/mol (electronic energies, gas phase; best shapes found; machine-learned potential)

C=CC#CN=C(C)C < CC1=NC=C=CCC1 < C=CC#CNC(=C)C < C=CC1=[C-][NH+]=C(C)C1 < C=CC#C[NH2+]C(=C)[CH2-]
0.0, 0.9 ± 0.6, 6.4 ± 0.6, 15.7 ± 0.6, 84.2 ± 0.6

N/N=C/CSC(=O)Br < N/N=C/CC(=O)SBr < NN/C=C\SC(=O)Br < NN1C=CSC1(O)Br < N/N=C/COC(=S)Br
0.0, 3.1 ± 0.6, 8.6 ± 0.6, 9.2 ± 0.6, 19.8 ± 0.6

O=C1CC=NO1 < O=C=C/C=N\O < O=NC1CC1=O < O=NOC1=CC1
0.0, 22.7 ± 0.4, 64.8 ± 0.4, 95.2 ± 0.4

N=CC(C=O)(NO)OCN=N < N=CC1(C=O)NON(N)CO1 < N=CC1(C=O)OCN(N)[NH+]1[O-] < N[C@@H]1N2ON(N)CO[C@@]12C=O < N=CC(C=O)(N[O-])OCN=[NH2+]
0.0, 11.2 ± 0.8, 11.6 ± 0.8, 27.4 ± 0.8, 28.0 ± 2.1

C/C(Cl)=C/C(=S)BO < C/C(Cl)=C\C(=S)BO < CC(Cl)=C=C(S)BO < CC(Cl)C1=[S+]C/1=[BH-]\O < CC#CC(=[SH+])[BH-](O)Cl < CC1=C(Cl)C1(S)BO < C/C(Cl)=C\C(=[SH+])B[O-]
0.0, 1.2 ± 0.6, 14.6 ± 0.6, 24.5 ± 0.6, 25.9 ± 0.6, 35.1 ± 0.6, 41.2 ± 0.6

CS/C(C)=C(/C)SS < CSC(C)(S)C(C)=S < CSC(C)C(C)=S=S < CS/C(C)=C(/C)[SH]=S
0.0, 1.8 ± 0.6, 2.1 ± 0.6, 21.6 ± 0.6